Computed reactant, transition state and product (gas phase, electronic energies; ±0.02 eV)

CN/C(Br)=C(/S)COC → C=C(S)/C(Br)=N/C.CO (loss of methanol)

Reactant (Å):
C 0.6 1.6 -2.3
N 0.3 0.7 -1.2
C 1.2 -0.3 -0.8
Br 2.7 -0.5 -1.9
C 0.9 -1.2 0.2
S 2.0 -2.3 0.8
C -0.4 -1.0 0.9
O -0.6 0.3 1.4
C -1.8 0.4 2.1
H 1.5 2.2 -2.2
H -0.3 2.3 -2.3
H 0.6 1.1 -3.2
H -0.2 1.1 -0.4
H 1.6 -3.4 0.2
H -1.3 -1.2 0.2
H -0.5 -1.8 1.7
H -1.9 1.5 2.5
H -2.7 0.3 1.4
H -2.0 -0.3 2.9

Transition state (Å), 1.33 eV above it:
C 0.5 1.6 -1.9
N 0.4 0.6 -0.9
C 1.1 -0.4 -0.8
Br 2.6 -0.6 -2.0
C 0.9 -1.4 0.1
S 2.1 -2.4 0.9
C -0.4 -1.3 0.7
O -0.5 0.3 1.4
C -1.9 0.7 1.7
H 1.4 2.2 -1.8
H -0.4 2.3 -1.9
H 0.5 1.2 -2.9
H -0.2 0.7 0.4
H 1.9 -3.6 0.2
H -1.2 -1.2 0.1
H -0.6 -1.9 1.6
H -1.9 1.8 1.7
H -2.5 0.3 0.9
H -2.2 0.3 2.6

Product (Å), at 0.00 eV:
C 0.8 1.5 -1.3
N 0.7 0.4 -0.4
C 1.2 -0.7 -0.6
Br 2.2 -1.1 -2.2
C 1.0 -1.9 0.3
S 2.4 -2.7 0.9
C -0.2 -2.1 0.8
O -1.3 1.1 1.7
C -2.4 1.4 0.8
H 1.8 1.7 -1.6
H 0.3 2.4 -0.9
H 0.3 1.3 -2.3
H -0.6 0.8 1.1
H 3.0 -2.9 -0.4
H -1.0 -1.5 0.6
H -0.3 -2.9 1.5
H -2.2 2.3 0.2
H -2.7 0.6 0.2
H -3.2 1.7 1.5

Changing bonds at start, saddle and product (Å; atoms numbered as listed): N2-H13 1.01, 1.43, 1.99; C7-O8 1.43, 1.75, 3.51; O8-H13 2.03, 1.11, 0.97


CS/C(Cl)=N\C=O → CSC=O.N#CCl

Reactant (Å):
C 0.2 -1.9 1.0
S -0.7 -0.4 0.6
C 0.5 0.6 -0.3
Cl 2.2 0.1 -0.3
N 0.2 1.6 -1.0
C -1.1 2.0 -1.2
O -1.6 2.9 -0.5
H 0.6 -2.4 0.2
H 1.0 -1.6 1.7
H -0.5 -2.5 1.5
H -1.6 1.5 -2.0

Transition state (Å), 2.35 eV above it:
C -0.2 -1.5 0.3
S -0.4 0.1 1.0
C 1.1 1.0 0.1
Cl 2.6 0.5 0.9
N 0.8 1.8 -0.8
C -1.2 1.1 -0.6
O -2.0 1.9 -0.3
H -0.0 -1.5 -0.8
H 0.7 -1.9 0.8
H -1.0 -2.1 0.6
H -1.1 0.5 -1.4

Product (Å), at +0.49 eV:
C -0.5 -1.8 -0.2
S -0.5 -0.7 1.3
C 1.7 1.6 -0.5
Cl 2.1 2.7 0.6
N 1.5 0.8 -1.4
C -1.1 0.8 0.6
O -1.2 1.8 1.2
H 0.1 -1.3 -0.9
H -0.0 -2.7 0.1
H -1.5 -2.0 -0.5
H -1.3 0.7 -0.5

Changing bonds at start, saddle and product (Å; atoms numbered as listed): S2-C3 1.75, 1.93, 3.75; N5-C6 1.41, 2.14, 3.22; S2-C6 2.97, 2.00, 1.76